Isomers by computed energy, kcal/mol (gas phase, no zero-point energy; best shapes found; machine-learned potential, ±0.5 kcal/mol)

O=C(O)CCC=S < OC1CCC(=S)O1 < O=CCCC(=O)S < O=CCCC(O)=S < CCC(=S)OC=O < OC1CC=C(S)O1
0, 3, 4, 8, 11, 16

---

C=C=CC=N < C=C1C=CN1 < CC1=CC=N1 < [CH-]1[NH+]=C2CC12
0, 8, 30, 57